Lowest calculated barriers found (gas phase, no zero-point energy; relative to separate molecules; products apart, ions in contact; ±0.6 kcal/mol)

CC(=O)/C(F)=C(\C)C=O
* C=C(C=O)/C(F)=C(/C)O, energy change +6 kcal/mol, barrier 38 kcal/mol  ([1,5] hydrogen shift)
* C/C(=C/O)C1(F)CC1=O, energy change +39 kcal/mol, barrier 74 kcal/mol
* C=C(O)/C(F)=C(\C)C=O, energy change +15 kcal/mol, barrier 74 kcal/mol  ([1,3] hydrogen shift)
* CC(=C=O)/C(F)=C(/C)O, energy change +12 kcal/mol, barrier 75 kcal/mol  ([1,5] hydrogen shift)

* * *

C[C@H]1C=C2OC[C@H]1[C@H](S)O2
* C[C@@H]1[C@H]2COC(=O)[C@@H]1[C@H]2S, energy change -65 kcal/mol, barrier 17 kcal/mol  ([1,3] shift of a group)
* C=CC(S)OC(=O)/C=C/C, energy change -57 kcal/mol, barrier 25 kcal/mol
* C[C@H]1C=C(O)OC[C@H]1C=S, energy change -55 kcal/mol, barrier 35 kcal/mol

* * *

COC(=O)CC(=N)[O-]
* C=C(O)OC.N#C[O-], energy change +3 kcal/mol, barrier 17 kcal/mol
* [CH2-]OC(=O)CC(N)=O, energy change +34 kcal/mol, barrier 34 kcal/mol  ([1,6] hydrogen shift)
* C=C([O-])OC.N=C=O, energy change +15 kcal/mol, barrier 35 kcal/mol  (dissociation)
* CO/C([O-])=C\C(N)=O, energy change -7 kcal/mol, barrier 41 kcal/mol  ([1,3] hydrogen shift)
* CO/C([O-])=C/C(N)=O, energy change -11 kcal/mol, barrier 41 kcal/mol  ([1,3] hydrogen shift)
* CO/C([O-])=C/C(=N)O, energy change -1 kcal/mol, barrier 41 kcal/mol  ([1,3] hydrogen shift)

* * *

CCC[C@H]1O[C@@]12CC2=O
* C=C1C(=O)OC1CCC, energy change -55 kcal/mol, barrier 22 kcal/mol
* CC/C=C/C1(O)CC1=O, energy change -18 kcal/mol, barrier 57 kcal/mol
* CC/C=C\C1(O)CC1=O, energy change -18 kcal/mol, barrier 58 kcal/mol
* CCCC1O/C1=C/C=O, energy change -28 kcal/mol, barrier 72 kcal/mol

* * *

CC(C)C#CN.NCS
* CC(C)C=C=N.NCS, energy change -12 kcal/mol, barrier 28 kcal/mol
* CC(C)C([C]N)NCS, energy change -1 kcal/mol, barrier 55 kcal/mol  (addition)

* * *

C/C(O)=C(\N)O.N=C=C=C=S
* C[C@]1(O)C(=C=S)C(=N)[C@@]1(N)O, energy change -25 kcal/mol, barrier 21 kcal/mol  ([2+2] cycloaddition)
* CC(O)(C(=N)O)C(=C=S)C=N, energy change -35 kcal/mol, barrier 30 kcal/mol  (addition)

* * *

NCCNC(=O)CCCl
* NCC/N=C(/O)CCCl, energy change +16 kcal/mol, barrier 52 kcal/mol  ([1,3] hydrogen shift)
* C=CC(=O)NCCN.Cl, energy change +19 kcal/mol, barrier 62 kcal/mol  (loss of hydrogen chloride)
* NCCN/C(O)=C\CCl, energy change +24 kcal/mol, barrier 63 kcal/mol  ([1,3] hydrogen shift)
* C=CN.N=C(O)CCCl, energy change +28 kcal/mol, barrier 67 kcal/mol
* NCC[NH2+]/C([O-])=C/CCl, energy change +38 kcal/mol, barrier 77 kcal/mol  ([1,3] hydrogen shift)
* CCCl.NCCN=C=O, energy change +18 kcal/mol, barrier 88 kcal/mol
* C=NC(=O)CCCl.CN, energy change +36 kcal/mol, barrier 99 kcal/mol  (loss of methylamine)

* * *

CC(O)(P)C(=O)Cl
* CC(=O)P.Cl.[C-]#[O+], energy change +16 kcal/mol, barrier 36 kcal/mol
* CC(=P)C(=O)Cl.O, energy change +12 kcal/mol, barrier 50 kcal/mol  (loss of water)
* CC(O)=C=O.PCl, energy change +31 kcal/mol, barrier 58 kcal/mol
* C[C@]1(O)P[C@]1(O)Cl, energy change +19 kcal/mol, barrier 60 kcal/mol
* CC(P)(Cl)C(=O)O, energy change -10 kcal/mol, barrier 66 kcal/mol